Computed reactant, transition state and product (gas phase, no zero-point energy; ±2 kJ/mol)

CN[C@H](N)[C@H](C)N → C/N=C/C(C)N.N (loss of ammonia)

Start (Å)
C 0.997 -0.412 2.119
N 0.028 0.436 1.446
C 0.280 0.652 0.026
N 0.281 2.080 -0.242
C -0.804 -0.002 -0.831
C -0.948 -1.482 -0.512
N -0.507 0.274 -2.240
H 0.885 -1.443 1.786
H 2.039 -0.115 1.943
H 0.809 -0.392 3.191
H -0.033 1.342 1.886
H 1.242 0.175 -0.236
H 1.175 2.488 -0.000
H 0.136 2.220 -1.234
H -1.734 0.514 -0.588
H -1.737 -1.925 -1.120
H -1.194 -1.630 0.538
H -0.018 -2.013 -0.732
H 0.284 -0.288 -2.536
H -1.286 -0.014 -2.819

Saddle point (Å), 228 kJ/mol above the start
C 0.797 -0.398 2.312
N -0.041 0.437 1.487
C 0.304 0.477 0.114
N 0.295 2.007 -0.042
C -0.722 -0.093 -0.859
C -0.786 -1.601 -0.692
N -0.428 0.368 -2.223
H 0.587 -1.474 2.212
H 1.877 -0.273 2.114
H 0.629 -0.148 3.359
H -0.009 1.915 1.072
H 1.310 0.099 -0.142
H 1.222 2.397 -0.159
H -0.316 2.351 -0.779
H -1.684 0.338 -0.569
H -1.553 -2.031 -1.335
H -1.012 -1.850 0.343
H 0.174 -2.052 -0.956
H 0.417 -0.083 -2.559
H -1.165 0.077 -2.853

Product (Å), 22 kJ/mol from the start
C 1.462 -1.214 2.251
N 0.394 -1.275 1.271
C 0.223 -0.246 0.550
N 0.589 3.048 -0.508
C -0.857 -0.183 -0.496
C -1.689 -1.450 -0.566
N -0.213 0.197 -1.763
H 2.126 -2.063 2.103
H 2.042 -0.286 2.200
H 1.030 -1.309 3.246
H -0.198 3.679 -0.578
H 0.844 0.651 0.641
H 1.396 3.560 -0.836
H 0.427 2.286 -1.159
H -1.503 0.659 -0.225
H -2.456 -1.350 -1.335
H -2.170 -1.650 0.389
H -1.060 -2.306 -0.801
H 0.423 -0.541 -2.045
H -0.913 0.257 -2.492

Bond lengths, start to saddle to product (Å; atoms in order): N2-H11 1.01, 1.53, 5.32; C3-N4 1.45, 1.54, 3.48; N4-H11 2.27, 1.16, 1.01


CSCC(C)CBr → Br.C=C(C)CSC (loss of hydrogen bromide)

Start (Å)
C -0.711 -0.924 -2.366
S -1.417 -1.013 -0.709
C 0.087 -1.137 0.301
C 0.494 0.156 1.008
C -0.582 0.615 1.988
C 0.792 1.289 0.048
Br 2.356 0.928 -1.063
H -0.079 -0.050 -2.492
H -1.552 -0.861 -3.054
H -0.140 -1.823 -2.586
H -0.105 -1.904 1.051
H 0.890 -1.498 -0.341
H 1.408 -0.062 1.569
H -0.270 1.515 2.518
H -1.513 0.831 1.463
H -0.781 -0.162 2.725
H 1.025 2.209 0.573
H -0.035 1.457 -0.638

Saddle point (Å), 247 kJ/mol above the start
C -1.057 -1.010 -2.421
S -1.749 -0.999 -0.755
C -0.216 -1.055 0.223
C 0.181 0.279 0.809
C -0.276 0.602 2.208
C 0.605 1.298 -0.047
Br 3.256 0.923 -0.011
H -0.429 -0.143 -2.612
H -1.899 -0.989 -3.108
H -0.487 -1.922 -2.588
H -0.371 -1.771 1.026
H 0.575 -1.444 -0.419
H 1.424 0.322 0.787
H 0.142 1.545 2.554
H -1.364 0.677 2.229
H 0.024 -0.182 2.900
H 0.773 2.299 0.323
H 0.736 1.137 -1.104

Product (Å), 61 kJ/mol from the start
C -1.914 -0.496 -1.825
S -1.713 -1.474 -0.329
C 0.036 -1.130 0.008
C 0.290 0.304 0.364
C -0.239 0.772 1.685
C 0.957 1.108 -0.472
Br 3.520 -0.847 1.640
H -1.718 0.556 -1.634
H -2.946 -0.616 -2.145
H -1.254 -0.858 -2.612
H 0.295 -1.784 0.842
H 0.626 -1.430 -0.858
H 2.586 -0.063 0.900
H -0.067 1.836 1.826
H -1.308 0.571 1.754
H 0.247 0.229 2.499
H 1.137 2.146 -0.229
H 1.332 0.742 -1.419

Changing bonds at start, saddle and product (Å; atoms numbered as listed): C4-H13 1.09, 1.24, 2.39; C6-Br7 1.95, 2.68, 3.85; Br7-H13 2.97, 2.09, 1.43


CC(=O)O[S+](C)/C=C\C#N → C/[S+]=C\C(C#N)OC(C)=O ([3,3] sigmatropic shift)

Start (Å)
C -1.365 -0.711 0.993
C -0.660 -1.183 2.028
C 0.638 -1.766 1.968
N 1.694 -2.239 1.930
S -1.024 -0.782 -0.731
C 0.482 -1.687 -1.004
O -0.726 0.730 -1.166
H -2.349 -0.288 1.149
H -1.111 -1.125 3.012
H 0.282 -2.705 -0.666
H 0.602 -1.680 -2.086
H 1.329 -1.255 -0.486
C 0.367 2.848 -1.087
C 0.326 1.488 -0.500
O 0.965 0.974 0.350
H -0.621 3.302 -1.034
H 0.646 2.774 -2.137
H 1.096 3.440 -0.545

Saddle point (Å), 129 kJ/mol above the start
C -1.372 -0.927 0.874
C -0.283 -0.528 1.673
C 0.988 -1.206 1.627
N 1.993 -1.779 1.592
S -1.165 -0.951 -0.762
C 0.186 -1.999 -1.263
O -0.327 0.544 -1.140
H -2.370 -0.628 1.156
H -0.521 -0.133 2.653
H -0.159 -3.016 -1.079
H 0.305 -1.827 -2.330
H 1.099 -1.792 -0.720
C 0.407 2.735 -0.688
C 0.120 1.364 -0.199
O 0.302 1.068 0.995
H -0.511 3.318 -0.600
H 0.702 2.705 -1.732
H 1.174 3.188 -0.069

Product (Å), -16 kJ/mol from the start
C -1.403 -0.708 0.606
C -0.203 -0.203 1.376
C 1.034 -0.976 1.233
N 2.009 -1.594 1.183
S -1.677 -1.746 -0.599
C -0.170 -2.414 -1.289
O 0.377 0.597 -1.011
H -2.338 -0.267 0.948
H -0.493 -0.248 2.429
H -0.284 -3.497 -1.259
H -0.171 -2.067 -2.322
H 0.718 -2.083 -0.770
C 0.658 2.911 -0.347
C 0.347 1.467 -0.186
O -0.023 1.177 1.114
H -0.223 3.501 -0.100
H 0.965 3.099 -1.368
H 1.447 3.189 0.349

Changing bonds at start, saddle and product (Å; atoms numbered as listed): S5-O7 1.60, 1.76, 3.14; C2-O15 3.18, 1.83, 1.42